Computed reactions and barriers (electronic energies, gas phase; products apart; from a machine-learned potential, ±0.7 kcal/mol)

CN1SCC[CH:3]([CH3:4])[O:2]C1=[CH2:1] → CN(SCC[CH:3]=[CH2:4])C([CH3:1])=[O:2] (rearrangement): broken O2–C3, C4–H5; formed C1–H5; Ea = 44.0 kcal/mol   ΔE -10.8 kcal/mol

C=C1OC(C)[CH2:1][CH2:2][S:3][N:4]1C → C=C(OC(C)[CH:1]=[CH2:2])[NH+:4](C)[S-:3] (rearrangement): broken C1–H5, C2–S3; formed N4–H5; Ea = 56.7 kcal/mol   ΔE +35.8 kcal/mol

CN1SC[CH2:4][CH:3](C)[O:2]C1=[CH2:1] → CN(SC/[CH:4]=[CH:3]/C)C([CH3:1])=[O:2] (rearrangement): broken O2–C3, C4–H5; formed C1–H5; Ea = 57.8 kcal/mol   ΔE -14.8 kcal/mol

C=C1N(C)SC[CH2:3][CH:2](C)[O:1]1 → C=C(N(C)SC/[CH:3]=[CH:2]/C)[OH:1] (rearrangement): broken O1–C2, C3–H4; formed O1–H4; Ea = 67.3 kcal/mol   ΔE +9.2 kcal/mol

C=C1OC(C)CC[S:1][N:2]1[CH3:3] → C=C(OC(C)CC[SH:1])[N:2]=[CH2:3] (rearrangement): broken S1–N2, C3–H4; formed S1–H4; Ea = 94.6 kcal/mol   ΔE +6.9 kcal/mol

B[C@H]1[C@@H](O)[O:1][C@@H:2]1[CH2:3][SiH3:4] → B[C@@H]([C@@H](O)[O:1][SiH3:4])[CH:2]=[CH2:3] (rearrangement): broken O1–C2, C3–Si4; formed O1–Si4; Ea = 32.3 kcal/mol   ΔE -27.0 kcal/mol

B[C@H:1]1[C@@H:2](O)[O:3][C@@H:4]1C[SiH3] → B/[CH:1]=[CH:4]/C[SiH3].O[CH:2]=[O:3] (retro-[2+2] cycloaddition): broken C1–C2, O3–C4; Ea = 34.8 kcal/mol   ΔE -12.8 kcal/mol

B[C@H:1]1[C@@H:2](O)[O:3][C@@H:4]1C[SiH3] → B/[CH:1]=[CH:2]\O.[SiH3]C[CH:4]=[O:3] (retro-[2+2] cycloaddition): broken C1–C4, C2–O3; Ea = 37.0 kcal/mol   ΔE -0.5 kcal/mol

B[C@@H:1]1[C@@H](C[SiH3])[O:3][C@@H:2]1O → B/[C:1](C(C[SiH3])[OH:3])=[CH:2]/O (rearrangement): broken C1–H4, C2–O3; formed O3–H4; Ea = 66.6 kcal/mol   ΔE -12.2 kcal/mol